Computed reactions and their energies (electronic energies, gas phase; relative to separate molecules; products apart, ions in contact; closed-shell steps only; from a machine-learned potential)

# C=CC(=O)/C(O)=C(\N)CN=C
* C=C/C(O)=C(\O)C(=N)CN=C, reaction energy 4.5 ± 0.8 kcal/mol
* C=CC(=O)C(=O)C1(N)CNC1, reaction energy 10.2 ± 0.8 kcal/mol
* C=NCC(=N)C(=O)/C(O)=C\C, reaction energy 1.1 ± 0.8 kcal/mol

# CC/C=C(\N)C(C)(P)OC
* CC/C=C(\N)C(C)=P.CO, reaction energy 10.3 ± 0.7 kcal/mol
* C.C=CC(=N)C(C)(P)OC, reaction energy 18.9 ± 0.7 kcal/mol
* CC/C=C\N.COC(C)=P, reaction energy 15.6 ± 0.7 kcal/mol
* CCC=C=N.C[OH+][C-](C)P, reaction energy 109.2 ± 0.7 kcal/mol

# C=C1CC=NC1.CC(=S)CNO
* C=C1CNC(SC(=C)CNO)C1, reaction energy -11.4 ± 0.8 kcal/mol
* CC(=S)CN(O)C1(C)CC=NC1, reaction energy -24.1 ± 0.8 kcal/mol

# C#CCC(C)O.CNC(=O)SN
* C/N=C(\O/C=C/CC(C)O)SN, reaction energy -2.4 ± 0.8 kcal/mol

# O=NC1(C#CS)OCC1=S
* O=N[C@]12OC[C@@]1(S)C2=C=S, reaction energy 8.2 ± 0.8 kcal/mol
* ON1C(=C=S)C12OCC2=S, reaction energy 4.2 ± 0.7 kcal/mol
* S=C1COc2noc(S)c21, reaction energy -81.9 ± 0.7 kcal/mol
* O/N=C(/C#CS)OC=C=S, reaction energy -8.5 ± 0.7 kcal/mol
* O=NC1(C=C=S)OCC1=S, reaction energy -16.2 ± 0.7 kcal/mol
* S=C1COON=C1C#CS, reaction energy 14.1 ± 0.7 kcal/mol

# C=CC1(Cl)OC=C(C)CS1
* C=C(C)C=O.C=CC(=S)Cl, reaction energy 17.8 ± 0.7 kcal/mol
* CC1(C=O)CC=C(Cl)SC1, reaction energy -16.7 ± 0.7 kcal/mol
* C/C=C(/Cl)O/C=C(/C)C=S, reaction energy 12.4 ± 0.7 kcal/mol
* C=C=C1OC=C(C)CS1.Cl, reaction energy 32.5 ± 0.7 kcal/mol
* C=CC(=S)OC(Cl)C(=C)C, reaction energy 4.6 ± 0.7 kcal/mol
* CC1=CS[C@]2(Cl)CC[C@H]1O2, reaction energy -16.8 ± 0.7 kcal/mol
* C/C1=C/O/C(Cl)=C\CSC1, reaction energy 3.8 ± 0.7 kcal/mol

# ONCPCS.Sc1[c-][nH+][nH]c1
* ONCPCS.[S-]c1c[nH][nH+]c1, reaction energy -14.8 ± 0.8 kcal/mol
* ONCPCS.SC1=[C-][NH2+]N=C1, reaction energy 20.3 ± 0.8 kcal/mol

# N[C@H]1OC[C@H](Br)O1
* [Br-].[NH2+]=COCC=O, reaction energy 18.0 ± 0.6 kcal/mol
* N=COCC(O)Br, reaction energy 1.6 ± 0.5 kcal/mol
* N=COC(Br)CO, reaction energy 12.2 ± 0.5 kcal/mol
* NC(O)O/C=C/Br, reaction energy 11.9 ± 0.5 kcal/mol

# C=C(C)N=C=C(NN)C(C)C
* CC(C)=C(NN)C1=NC1(C)C, reaction energy -0.6 ± 0.8 kcal/mol

# C=C1C(C=C=C=O)=CC1C
* C=C=C(C=C=C=O)/C=C/C, reaction energy 3.8 ± 0.4 kcal/mol
* C=C1/C(=C/C=C=O)[C@H]2C[C@@H]12, reaction energy -5.8 ± 0.4 kcal/mol

# C/C(Cl)=C1/OCC1S
* C[C@H](Cl)[C@]12OC[C@H]1S2, reaction energy 2.9 ± 0.6 kcal/mol
* CC(S)(Cl)C1=CCO1, reaction energy 8.2 ± 0.6 kcal/mol
* C=C(Cl)C1=CCO1.S, reaction energy 25.2 ± 0.6 kcal/mol
* C=C=C1OCC1S.Cl, reaction energy 35.4 ± 0.6 kcal/mol

# C=C=C(CC)P1CNC=CN1
* C=C1C(CC)=PCNC1C=N, reaction energy -0.9 ± 0.8 kcal/mol
* C=C/C(CC)=[P+]1\C[N-]C=CN1, reaction energy 23.4 ± 2.1 kcal/mol
* C=CC(CC)=P1=NC=CNC1, reaction energy 15.5 ± 0.8 kcal/mol